Loss of hydrogen cyanide, calculated reaction energy and barrier (electronic energies, gas phase; products apart; closed-shell steps only)

reaction energy, barrier in kcal/mol
- N=CC1(C=N)CCO1 → C#N.N/C=C1\CCO1: 14.2 ± 0.6, 36.2 ± 0.6
- C/C(=C/Br)OC=N → C#N.CC(=O)CBr: -2.8 ± 0.5, 37.3 ± 0.5
- N=CC1(C=N)CCO1 → C#N.N=CC1CCO1: 11.4 ± 0.6, 81.5 ± 0.6
- C=NC(C)C(=C)C(=C)O → C#N.C=C(O)/C(C)=C/C: 2.5 ± 0.6, 48.1 ± 0.6
- C=NC(C)(C)C(C)CC → C#N.CCC(C)C(C)C: 2.7 ± 0.6, 74.0 ± 2.1
- C=NC(C)C(=C)C(=C)O → C#N.C=C(O)/C(C)=C\C: 5.3 ± 0.6, 48.1 ± 0.7